Isomers, calculated energies in eV (electronic energies, gas phase; best shapes found; from a machine-learned potential, ±0.03 eV)

CC(CCl)C(=O)C1CC1 < C=C/C=C(\CCCl)OC < C=C(C)/C(=C/CCl)OC < CC/C=C(/C=C\Cl)OC < CO/C(=C\CCl)C1CC1 < CO[C@]1(CCCl)[C@H]2C[C@H]21
0.00, 0.65, 0.73, 0.94, 1.17, 2.06

BrC1=CCCC1 < C=C/C=C(\C)Br < C=C(Br)C1CC1 < C=C1CC1CBr
0.00, 0.54, 1.01, 1.44